Reactions found by calculation (gas phase, electronic energies; reactants and products apart; machine-learned potential, ±3 kJ/mol)

CNC(C)N[OH:1].CSN[SiH3:2] → CNC(C)N[O:1][SiH2:2]NSC.[H:3][H:4] (exchange): broken O1–H3, Si2–H4; formed O1–Si2, H3–H4; barrier 137 kJ/mol, energy change -92 kJ/mol

CNC(C)[NH:1][OH:2].CSN[SiH3:3] → CNC(C)[NH2:1].CSN[SiH2:3][OH:2] (exchange): broken N1–O2, Si3–H4; formed N1–H4, O2–Si3; barrier 175 kJ/mol, energy change -331 kJ/mol